Computed reactant, transition state and product (gas phase, no zero-point energy; machine-learned potential, ±0.6 kcal/mol)

CC1=C(C)C(N=C=O)C1 → C=C(C)/C(C)=C/N=C=O (ring opening)

18
reactant, positions in Å
C -1.0 2.3 -0.2
C -0.4 1.0 -0.3
C 0.2 0.1 0.6
C 0.4 0.0 2.0
C 0.6 -0.8 -0.5
N 0.1 -2.2 -0.4
C 0.4 -3.3 -0.8
O 0.5 -4.4 -1.1
C -0.1 0.1 -1.5
H -1.0 2.6 0.9
H -2.1 2.2 -0.5
H -0.6 3.0 -0.8
H -0.0 0.9 2.5
H -0.1 -0.8 2.5
H 1.5 -0.0 2.3
H 1.7 -0.9 -0.7
H 0.5 0.5 -2.3
H -1.0 -0.3 -2.0

18
transition state, 31.7 kcal/mol above the reactant
C 0.3 2.5 -0.2
C 0.1 1.0 -0.4
C 0.0 -0.0 0.5
C -0.4 -0.0 1.9
C 0.4 -1.1 -0.2
N -0.1 -2.4 0.0
C -0.1 -3.5 -0.5
O -0.1 -4.6 -0.8
C 0.0 0.4 -1.7
H 1.1 2.8 -0.8
H -0.6 3.1 -0.5
H 0.5 2.7 0.9
H -0.7 1.0 2.3
H 0.4 -0.4 2.6
H -1.3 -0.7 2.0
H 1.4 -1.2 -0.6
H 0.6 0.8 -2.5
H -0.8 -0.2 -1.9

18
product, -6.6 kcal/mol relative to the reactant
C 1.0 2.1 0.2
C 0.4 1.0 -0.6
C -0.2 -0.1 0.2
C -1.0 0.2 1.4
C 0.1 -1.4 -0.2
N -0.4 -2.5 0.4
C -0.2 -3.7 0.3
O -0.2 -4.9 0.4
C 0.3 1.0 -2.0
H 1.4 2.9 -0.5
H 0.2 2.6 0.8
H 1.7 1.8 0.8
H -1.8 0.8 1.1
H -0.4 0.6 2.1
H -1.4 -0.8 1.8
H 0.8 -1.6 -1.1
H 0.7 1.8 -2.5
H -0.1 0.2 -2.5

Changing bonds at start, saddle and product (Å; atoms numbered as listed): C5–C9 1.56, 2.14, 2.96